Loss of methane, calculated barrier (gas phase, electronic energies; closed-shell steps only; machine-learned potential, ±0.6 kcal/mol)

barrier in kcal/mol
C[C@H]1C=C[C@@](C)(Cl)C1>>C.CC1=CC=C(Cl)C1  78.9
CC1CNCNC1(C)C>>C.CC1=NCNCC1C  103.1
C/C=[NH+]\[BH-](C)C>>C.C=CNBC  46.1
CCC(C)(F)/C(=C/PC)NC>>C.CCC(C)(F)/C(C=P)=N\C  58.3